SC1CO1 with 6 partners: lowest calculated barriers found (gas phase, no zero-point energy; reactants and products apart; closed-shell steps only; from a machine-learned potential, ±0.5 kcal/mol)

- hydrogen bromide → Br.OCC=S (barrier 4.8 kcal/mol, reaction energy -15.6 kcal/mol)
- methylenetrimethylphosphorane → CP(C)(C)(C)C1(S)CO1 (barrier 22.0 kcal/mol, reaction energy -3.5 kcal/mol)
- phosphaethene → CPSC1CO1 (barrier 28.6 kcal/mol, reaction energy -40.8 kcal/mol)
- furan → C1=C[C@@H](S[C@H]2CO2)OC1 (barrier 35.1 kcal/mol, reaction energy -3.7 kcal/mol)
- acetic acid → CC(=O)SC1CO1.O (barrier 44.1 kcal/mol, reaction energy 3.5 kcal/mol)
- ammonia → NC1CO1.S (barrier 75.4 kcal/mol, reaction energy -1.3 kcal/mol)